Loss of carbon monoxide, calculated (gas phase, no zero-point energy; products apart; closed-shell steps only; from a machine-learned potential)

barrier, reaction energy in kcal/mol
- N#CC=C=CC=O → C#CCC#N.[C-]#[O+]: 47.7 ± 0.5, +4.7 ± 0.5
- CC1=COC=C=N1 → C#C/N=C\C.[C-]#[O+]: 62.8 ± 0.5, -19.6 ± 0.5
- C/C(CCl)=C(/Cl)C=C=O → C=C(Cl)C(=C)CCl.[C-]#[O+]: 71.2 ± 0.8, +3.5 ± 0.6
- CC(C)(F)OC=O → CC(C)(O)F.[C-]#[O+]: 63.4 ± 0.5, +5.8 ± 0.5
- N#CC(F)(CCN)C(O)=C=O → N#CC(F)(C=O)CCN.[C-]#[O+]: 63.4 ± 0.8, -13.9 ± 0.8
- CP(C)C(=O)F → CP(C)F.[C-]#[O+]: 41.9 ± 0.4, -7.5 ± 0.4
- CC(F)(/C=C(\F)CN)OC=O → CC(O)(F)/C=C(\F)CN.[C-]#[O+]: 63.7 ± 0.8, +4.5 ± 0.8
- CC(C#CC=O)NBr → C#CC(C)NBr.[C-]#[O+]: 81.6 ± 0.6, -0.4 ± 0.6
- C[BH2-]C(C#[O+])c1ccccc1 → CB/C=C1\C=CC=CC1.[C-]#[O+]: 67.0 ± 2.2, +4.0 ± 0.8
- C=C=CC=O → C#CC.[C-]#[O+]: 47.1 ± 0.2, +2.4 ± 0.2